Calculated reactions, lowest barriers found (gas phase, no zero-point energy; reactants and products apart; from a machine-learned potential)

Start: C=CCC1=CCC1.CNC
- C=CC[C@H]1CC[C@@H]1N(C)C: activation energy 47.5 ± 0.7 kcal/mol   energy change -25.5 ± 0.7 kcal/mol


Start: C=CC1=CCC1.CNC
- C/C=C1/CCC1N(C)C: activation energy 31.2 ± 0.6 kcal/mol   energy change -21.4 ± 0.6 kcal/mol
- C=NC.CCC1=CCC1: activation energy 40.9 ± 0.6 kcal/mol   energy change -2.9 ± 0.6 kcal/mol
- C=C[C@H]1CC[C@@H]1N(C)C: activation energy 43.0 ± 0.7 kcal/mol   energy change -22.0 ± 0.6 kcal/mol


Start: CNC.NCC1=CCC1
- CN(C)[C@H]1CC[C@@H]1CN: activation energy 47.6 ± 0.6 kcal/mol   energy change -25.1 ± 0.6 kcal/mol
- CN(C)C1(CN)CCC1: activation energy 48.6 ± 0.6 kcal/mol   energy change -23.5 ± 0.6 kcal/mol


Start: CNC.C[Si](C)(C)C1=CCC1
- CN(C)[C@H]1CC[C@@H]1[Si](C)(C)C: activation energy 41.0 ± 0.8 kcal/mol   energy change -23.7 ± 0.8 kcal/mol
- CN(C)C1([Si](C)(C)C)CCC1: activation energy 53.1 ± 0.8 kcal/mol   energy change -17.7 ± 0.8 kcal/mol
- C.[CH2-][Si](C)(C1=CCC1)[NH+](C)C: activation energy 88.6 ± 0.8 kcal/mol   energy change 34.5 ± 0.8 kcal/mol


Start: CBC.O=C(O)C1=CCC1
- CB[C@]1(C(=O)O)CC[C@@H]1C: activation energy 15.4 ± 0.7 kcal/mol   energy change -27.9 ± 0.7 kcal/mol
- CB(C)C1CCC1=C(O)O: activation energy 51.5 ± 0.7 kcal/mol   energy change -10.1 ± 0.7 kcal/mol
- CBCC1CCC1=C(O)O: activation energy 52.8 ± 0.7 kcal/mol   energy change 0.6 ± 0.7 kcal/mol
- C#CC(=[OH+])O[BH-](C)C.C=C: activation energy 74.4 ± 2.1 kcal/mol   energy change 38.0 ± 0.7 kcal/mol


Start: CBC.CS(=O)C1=CCC1
- CB(C)C1CCC1S(C)=O: activation energy 4.3 ± 0.7 kcal/mol   energy change -39.4 ± 0.7 kcal/mol


Start: CBC.CC(=O)OC1=CCC1
- CC1=[O+][B-](C)(C)C2(CCC2)O1: activation energy 4.6 ± 0.8 kcal/mol   energy change -50.4 ± 0.8 kcal/mol
- CBOC1=CCC1.CC(C)=O: activation energy 37.0 ± 0.8 kcal/mol   energy change -23.6 ± 0.8 kcal/mol
- CB(C)C/C=C(\C)OC(C)=O: activation energy 52.1 ± 0.8 kcal/mol   energy change -41.4 ± 0.8 kcal/mol
- CB(C)C(C)(O)OC1=CCC1: activation energy 55.6 ± 0.8 kcal/mol   energy change -4.3 ± 0.8 kcal/mol


Start: CCO.OCC1=CCC1
- CCOC1(CO)CCC1: activation energy 46.4 ± 0.4 kcal/mol   energy change -24.7 ± 0.4 kcal/mol
- CCO[C@H]1CC[C@@H]1CO: activation energy 55.0 ± 0.4 kcal/mol   energy change -22.2 ± 0.4 kcal/mol
- CC[C@H]1CC[C@]1(O)CO: activation energy 83.9 ± 2.0 kcal/mol   energy change -33.8 ± 0.4 kcal/mol
- CC(O)C1(CO)CCC1: activation energy 87.6 ± 0.4 kcal/mol   energy change -31.8 ± 0.4 kcal/mol


Start: CCO.COC(=O)C1=CCC1
- CCO[C@H]1CC[C@@H]1C(=O)OC: activation energy 43.5 ± 0.4 kcal/mol   energy change -22.2 ± 0.4 kcal/mol
- CO/C(O)=C1\CCC1CCO: activation energy 64.6 ± 0.4 kcal/mol   energy change 4.6 ± 0.5 kcal/mol
- COC(=O)[C@H]1CC[C@@H]1[C@@H](C)O: activation energy 73.0 ± 0.5 kcal/mol   energy change -32.7 ± 0.4 kcal/mol


Start: C=[O+][O-].Clc1ccc(C2=CCC2)cc1
- Clc1ccc([C@]23CC[C@H]2OOC3)cc1: activation energy -2.1 ± 1.0 kcal/mol   energy change -69.0 ± 1.0 kcal/mol
- C=O.Clc1ccc([C@]23CC[C@H]2O3)cc1: activation energy 7.7 ± 1.0 kcal/mol   energy change -79.5 ± 1.0 kcal/mol
- ClC1=C[C@H]2COO[C@@]2(C2=CCC2)C=C1: activation energy 8.3 ± 1.0 kcal/mol   energy change -29.0 ± 1.0 kcal/mol
- ClC1=C[C@H]2OOC[C@@]2(C2=CCC2)C=C1: activation energy 9.4 ± 1.0 kcal/mol   energy change -28.9 ± 1.0 kcal/mol


Start: C#CCC1=CCC1.O=CO
- C#CCC1(OC=O)CCC1: activation energy 32.5 ± 0.4 kcal/mol   energy change -20.9 ± 0.4 kcal/mol
- OC(O)C=C=CC1=CCC1: activation energy 36.5 ± 0.4 kcal/mol   energy change -5.0 ± 0.4 kcal/mol
- O=CO/C=C/CC1=CCC1: activation energy 37.1 ± 0.4 kcal/mol   energy change -26.4 ± 0.4 kcal/mol
- C#CCC1=CCC1C(O)O: activation energy 41.9 ± 0.4 kcal/mol   energy change -3.6 ± 0.4 kcal/mol
- C#CCC1=CCC1OCO: activation energy 57.2 ± 0.4 kcal/mol   energy change 8.2 ± 0.4 kcal/mol


Start: C1=C(c2ccccc2)CC1.O=CO
- O=COC1(c2ccccc2)CCC1: activation energy 31.7 ± 0.5 kcal/mol   energy change -15.5 ± 0.5 kcal/mol
- O=CO[C@H]1CC[C@@H]1c1ccccc1: activation energy 49.9 ± 0.5 kcal/mol   energy change -17.0 ± 0.5 kcal/mol
- OCOC1(c2ccccc2)C=CC1: activation energy 57.0 ± 0.5 kcal/mol   energy change 15.2 ± 0.5 kcal/mol
- O=CO[C@H]1C=CC=C[C@@H]1C1=CCC1: activation energy 66.5 ± 0.5 kcal/mol   energy change 23.5 ± 0.5 kcal/mol